CC(=O)OCBr with 6 partners: lowest computed barriers found (gas phase, electronic energies; relative to the pair in contact; products in contact; from a machine-learned potential, ±0.6 kcal/mol)

barrier and reaction energy in kcal/mol
cyanomethanide → C=O.CC(=O)CC#N.[Br-]   0.9   -39.2
cyanide → C=O.CC(=O)C#N.[Br-]   8.5   -11.7
chloride → CC(=O)OCCl.[Br-]   11.7   -6.8
methoxymethyl cation → C/[O+]=C(\C)OCBr.C=O   15.4   -5.6
methaniminium → CC(=O)[NH2+]COCBr   22.4   +0.7
bromide → C=O.CC(=O)Br.[Br-]   23.0   +15.2